Calculated reactions (electronic energies, gas phase; relative to separate molecules)

NC(N)[C:3](N)=[S:4].SC(C1=[CH:2]C1)=[CH2:1] → NC(N)[C@@:3]1(N)[C@H:2]2CC2=C(S)[CH2:1][S:4]1 ([4+2] cycloaddition): formed C1–S4, C2–C3; barrier 93 ± 4 kJ/mol

C=C(C1=CC1)[SH:1].NC(N)[C:2](N)=[S:3] → C=C(C1=CC1)[S:1][C:2](N)(C(N)N)[SH:3] (addition): broken S1–H4; formed S1–C2, H4–S3; barrier 121 ± 4 kJ/mol

C=C(S)C1=[CH:1][CH2:2]1.NC(N)[C:3](N)=[S:4] → C=C(S)C1=[CH:2][C@H:1]1[S:4][C@H:3](N)C(N)N (addition): broken C2–H5; formed C1–S4, H5–C3; barrier 130 ± 4 kJ/mol

C=C(S)[C:1]1=[CH:2]C1.NC(N)C([NH2:3])=[S:4] → C=C(S)[C@@H:1]1C[C@H:2]1[S:4]C(C(N)N)=[NH:3] (addition): broken N3–H5; formed C1–H5, C2–S4; barrier 135 ± 4 kJ/mol

C=C(S)C1=CC1.NC(N)C([NH2:1])=[S:2] → C=C(S)C1=CC1.NC(N)C(=[NH:1])[SH:2] (hydrogen shift, carried by another molecule): broken N1–H3; formed S2–H3; barrier 192 ± 9 kJ/mol

CC1C[P:1](C)[NH:2]1.N[C:3]1=C(F)C[O:4]1 → CC1C[P:1](C)[O:4]C/C(F)=[C:3](/N)[NH:2]1 (two become one): broken P1–N2, C3–O4; formed P1–O4, N2–C3; barrier 209 ± 4 kJ/mol